[R]C(=C)C with hydroxylamine (addition): computed barriers for 7 substituents R (electronic energies, gas phase; relative to separate molecules; closed-shell steps only; lowest routes found; from a machine-learned potential, ±0.5 kcal/mol)

R = dimethylphosphino: C=C(C)P(C)C.NO → CP(C)C(C)(C)ON

R,barrier / kcal/mol,reaction energy / kcal/mol
isopropenyl,44.5,-14.8
dimethylphosphino,42.9,-15.5
cyanomethyl,46.8,-21.4
amino,37.1,-21.3
H,47.3,-19.9
fluoromethyl,46.2,-20.4
ethyl,45.2,-19.4